Lowest calculated barriers found (electronic energies, gas phase; products apart; closed-shell steps only)

{
 "reactant": "C=C[C@H](F)[C@@H](C)C(=O)O",
 "reactions_kcal_mol": [
  {
   "product": "C[C@H]1C(=O)O[C@@H](C)[C@@H]1F",
   "barrier": 58,
   "reaction_energy": -11,
   "error": 1
  },
  {
   "product": "C[C@H]1OC(=O)[C@H](C)[C@H]1F",
   "barrier": 59,
   "reaction_energy": -11,
   "error": 1
  },
  {
   "product": "C[C@H]1C(=O)OCC[C@@H]1F",
   "barrier": 66,
   "reaction_energy": -6,
   "error": 1
  },
  {
   "product": "C=CC(F)CC.O=C=O",
   "barrier": 79,
   "reaction_energy": -5,
   "error": 1,
   "type": "loss of carbon dioxide"
  }
 ]
}

{
 "reactant": "C[C@H]1S[C@@H](C)C(=C=O)C1(C)C",
 "reactions_kcal_mol": [
  {
   "product": "C[C@H]1S[C@@H](C)[C@]2(C=O)C[C@]12C",
   "barrier": 62,
   "reaction_energy": 3,
   "error": 1
  },
  {
   "product": "C=CC(=C=O)C(C)(C)C(C)S",
   "barrier": 65,
   "reaction_energy": 20,
   "error": 2
  },
  {
   "product": "C/C=C(/C=O)C(C)(C)C(C)=S",
   "barrier": 66,
   "reaction_energy": 16,
   "error": 1
  },
  {
   "product": "C=C(C)[C@@H](C)S[C@@H](C)C=C=O",
   "barrier": 81,
   "reaction_energy": 21,
   "error": 1
  },
  {
   "product": "CC1SCCC(=C=O)C1(C)C",
   "barrier": 94,
   "reaction_energy": 0,
   "error": 1
  }
 ]
}

{
 "reactant": "CC(Br)O/C(C#CCl)=C/ON",
 "reactions_kcal_mol": [
  {
   "product": "CC(Br)OC1=CO[NH2+]C(Cl)=[C-]1",
   "barrier": 33,
   "reaction_energy": 25,
   "error": 1,
   "type": "ring closure (ring of 6)"
  },
  {
   "product": "CC(=O)Br.NOC=C=C=CCl",
   "barrier": 55,
   "reaction_energy": 1,
   "error": 1
  }
 ]
}

{
 "reactant": "CC[C@]([SiH3])(CF)O[C@@H]1O[C@H]1O",
 "reactions_kcal_mol": [
  {
   "product": "CC[C@]1(CF)O[C@@H](CO)O[SiH2]1",
   "barrier": 36,
   "reaction_energy": -57,
   "error": 1
  },
  {
   "product": "C=C(CC)O[C@@H]1O[C@H]1O.F[SiH3]",
   "barrier": 36,
   "reaction_energy": -28,
   "error": 1
  },
  {
   "product": "CC[C@]([SiH3])(CF)O[C@H](O)C=O",
   "barrier": 40,
   "reaction_energy": -18,
   "error": 1
  },
  {
   "product": "CC/C([SiH3])=C\\F.O[C@@H]1O[C@H]1O",
   "barrier": 63,
   "reaction_energy": 8,
   "error": 1
  }
 ]
}